Loss of carbon dioxide: 9 computed examples (gas phase, electronic energies; products apart, ions in contact; closed-shell steps only; ±0.7 kcal/mol)

(barrier, reaction energy; kcal/mol)
- CC(Cl)(CO)SCC(=O)O → O=C=O.[CH2-][SH+]C(C)(Cl)CO: 52.2, +47.8
- CC(Cl)(CO)SCC(=O)O → CSC(C)(Cl)CO.O=C=O: 74.6, -7.6
- C=[N+](CCC(=O)O)COC → C=[N+](CC)COC.O=C=O: 81.8, -7.7
- CC(COC1CC1)OC=O → CCCOC1CC1.O=C=O: 79.4, -17.0
- O=C1CN2NC1=NOC2=O → N#CC(=O)CN=N.O=C=O: 8.0, -70.0
- COP(C)(=O)OCCC(=O)O → CCOP(C)(=O)OC.O=C=O: 81.3, -6.2
- COP(=O)(CCC(=O)O)OC → CCP(=O)(OC)OC.O=C=O: 75.7, -4.5
- CB(C)CCC(=O)O → CCB(C)C.O=C=O: 80.0, -1.4
- O=C(O)OCNS → O=C=O.OCNS: 44.2, +1.6